Lowest calculated barriers found (gas phase, no zero-point energy; machine-learned potential, ±0.8 kcal/mol)

From CCN=C=C(C=C=S)N(C)O

| product | barrier (kcal/mol) | reaction energy (kcal/mol) | kind |
|---|---|---|---|
| CC[N+]#CC(=C=C[S-])N(C)O | 43 | 24 | [1,2] hydrogen shift |